Calculated barriers (gas phase, no zero-point energy; relative to separate molecules; from a machine-learned potential)

# N#CCC=C=O.Nc1ccccc1
  N#CCCC(=O)Nc1ccccc1   barrier 34.0 ± 0.9 kcal/mol  (addition)
  N=C1C=CC=CC1C(=N)CC=C=O   barrier 37.5 ± 0.9 kcal/mol  (addition)
  N#CC[C@H]1C(=O)[C@H]2C=C[C@@H]1C(N)=C2   barrier 41.4 ± 1.0 kcal/mol  ([4+2] cycloaddition)
  N#C/C=C/C(=O)C1C=C(N)C=CC1   barrier 53.0 ± 0.9 kcal/mol  (addition)
  NC1(N=C=CC=C=O)C=CC=CC1   barrier 55.3 ± 0.9 kcal/mol  (addition)

* * *

# Nc1ccccc1.O=C=CCC1CC1
  NC1=C[C@H]2C=C[C@@H]1C(=O)[C@H]2CC1CC1   barrier 39.8 ± 2.3 kcal/mol  ([4+2] cycloaddition)
  NC1=C[C@H]2C=C[C@@H]1[C@@H](CC1CC1)C2=O   barrier 46.5 ± 1.0 kcal/mol  ([4+2] cycloaddition)

* * *

# CC(=C=O)C1CC1.Nc1ccccc1
  C[C@]1(C2CC2)C(=O)[C@@]2(N)C=C[C@@H]1C=C2   barrier 39.0 ± 1.0 kcal/mol  ([4+2] cycloaddition)

* * *

# CC(=C=O)CF.Nc1ccccc1
  C[C@]1(CF)C(=O)[C@@H]2C=C[C@@]1(N)C=C2   barrier 37.5 ± 0.9 kcal/mol  ([4+2] cycloaddition)
  C[C@H](CF)C(=O)[C@@H]1C=CC=CC1=N   barrier 45.6 ± 0.9 kcal/mol  (addition)
  CC(=C=O)C(F)C1(N)C=CCC=C1   barrier 69.9 ± 1.0 kcal/mol  (addition)

* * *

# CC(=O)OC(C)=C=O.FB(F)F
  CC(=O)C(C)(OB(F)F)C(=O)F   barrier 23.2 ± 0.8 kcal/mol
  CC(=O)O/C(C)=C(\F)OB(F)F   barrier 24.1 ± 0.8 kcal/mol
  CC(=C=O)OB(F)F.CC(=O)F   barrier 24.5 ± 0.8 kcal/mol
  C[C@]1(F)OC(=O)C[C@H]1OB(F)F   barrier 33.5 ± 0.8 kcal/mol
  C/C(C=O)=[O+]/[B-](F)(F)F.C=C=O   barrier 42.0 ± 0.9 kcal/mol

* * *

# CC(O)=C=O.FB(F)F
  C/C(O)=C(/F)OB(F)F   barrier 20.3 ± 0.6 kcal/mol

* * *

# FB(F)F.O=C=CCc1ccncc1
  F[B-](F)(F)OC1=CCC2=CC=[N+]=CC21   barrier 27.6 ± 1.0 kcal/mol

* * *

# CC(=C=O)C1CO1.FB(F)F
  C[C@](B(F)F)(C(=O)F)[C@@H]1CO1   barrier 15.3 ± 0.8 kcal/mol

* * *

# CC=C=O.FB(F)F
  CC(B(F)F)C(=O)F   barrier 14.2 ± 0.6 kcal/mol
  CC(=C=O)B(F)F.F   barrier 36.3 ± 0.6 kcal/mol
  C=C/C=[O+]\[B-](F)(F)F   barrier 64.6 ± 0.6 kcal/mol  (addition)

* * *

# FB(F)F.O=C=CCS
  O=C(F)C(CS)B(F)F   barrier 15.2 ± 0.6 kcal/mol
  FB(F)O/C(F)=C/CS   barrier 25.4 ± 0.6 kcal/mol
  F.O=C=CCSB(F)F   barrier 30.1 ± 0.6 kcal/mol
  F.O=C=C(CS)B(F)F   barrier 37.9 ± 0.6 kcal/mol
  F[B-](F)(F)OC1=[S+]CC1   barrier 42.4 ± 0.7 kcal/mol

* * *

# CC(=C=O)C(F)F.FB(F)F
  CC(B(F)F)(C(=O)F)C(F)F   barrier 17.6 ± 0.8 kcal/mol
  C/C(=C(/F)OB(F)F)C(F)F   barrier 26.2 ± 0.8 kcal/mol
  F.O=C=C(CB(F)F)C(F)F   barrier 62.3 ± 0.8 kcal/mol

* * *

# FB(F)F.O=C=CCBr
  O=C(F)C(CBr)B(F)F   barrier 16.5 ± 0.6 kcal/mol
  FB(F)O/C(F)=C\CBr   barrier 27.3 ± 0.6 kcal/mol